Computed reactant, transition state and product (gas phase, electronic energies; ±0.03 eV)

C#CCCNC(=O)CN(C)C → C#CCC[NH2+]/C([O-])=C/N(C)C ([1,3] hydrogen shift)

Start (Å)
C 0.09 -0.55 -1.52
C 0.51 0.01 -0.16
O 0.78 1.17 0.05
N 0.57 -0.94 0.82
C 0.94 -0.59 2.17
N -0.01 0.45 -2.55
C -1.13 1.34 -2.32
C -0.12 -0.19 -3.85
C -0.22 0.02 2.95
C 0.17 0.35 4.32
C 0.54 0.60 5.44
H -0.86 -1.11 -1.38
H 0.85 -1.28 -1.81
H 0.27 -1.88 0.61
H 1.76 0.12 2.13
H 1.30 -1.49 2.67
H -1.14 2.10 -3.10
H -2.09 0.80 -2.35
H -1.02 1.83 -1.36
H -1.03 -0.81 -3.93
H 0.75 -0.82 -4.03
H -0.16 0.58 -4.62
H -1.06 -0.68 2.97
H -0.55 0.92 2.43
H 0.85 0.83 6.43

Saddle point (Å), 3.20 eV above the start
C 0.29 -0.37 -1.39
C 1.15 0.09 -0.35
O 1.62 1.13 0.01
N 1.05 -1.12 0.64
C 1.00 -0.71 2.04
N -0.10 0.52 -2.43
C -1.13 1.46 -2.00
C -0.48 -0.17 -3.64
C -0.33 -0.06 2.40
C -0.34 0.30 3.81
C -0.28 0.57 4.98
H -0.03 -1.12 -0.10
H 0.54 -1.37 -1.74
H 1.80 -1.78 0.48
H 1.80 -0.00 2.24
H 1.15 -1.60 2.66
H -1.30 2.19 -2.79
H -2.08 0.95 -1.77
H -0.79 1.98 -1.11
H -1.36 -0.81 -3.51
H 0.35 -0.79 -3.98
H -0.69 0.56 -4.42
H -1.16 -0.74 2.18
H -0.48 0.84 1.79
H -0.24 0.82 6.02

Product (Å), 1.90 eV from the start
C 0.19 -0.26 -1.37
C 1.10 0.03 -0.41
O 1.83 0.95 -0.06
N 1.21 -1.24 0.62
C 1.10 -0.78 2.02
N -0.11 0.68 -2.39
C -1.09 1.67 -1.97
C -0.50 0.03 -3.62
C -0.30 -0.24 2.28
C -0.44 0.14 3.68
C -0.52 0.45 4.84
H 0.51 -1.94 0.39
H -0.36 -1.20 -1.35
H 2.13 -1.62 0.45
H 1.84 0.00 2.14
H 1.33 -1.61 2.69
H -1.22 2.41 -2.75
H -2.07 1.21 -1.76
H -0.73 2.17 -1.07
H -1.42 -0.56 -3.51
H 0.30 -0.64 -3.95
H -0.66 0.78 -4.40
H -1.05 -1.00 2.04
H -0.48 0.62 1.63
H -0.61 0.73 5.86

Changing bonds at start, saddle and product (Å; atoms numbered as listed): C1–H12 1.11, 1.52, 2.45; N4–H12 2.63, 1.31, 1.02